Calculated start, saddle point and product (electronic energies, gas phase; machine-learned potential, ±1.3 kcal/mol)

C=CC1C/C1=N/ON → C=CC1C/C1=N/[NH2+][O-] ([1,2] shift of a group)

16
reactant, positions in Å
C 2.11 1.56 0.73
C 1.16 1.34 -0.18
C 0.85 0.02 -0.78
C 1.20 -1.30 -0.04
C -0.18 -0.84 -0.19
N -1.39 -1.07 0.09
O -2.20 -0.01 -0.42
N -3.54 -0.26 -0.10
H 2.28 2.55 1.13
H 2.74 0.76 1.09
H 0.54 2.16 -0.53
H 0.91 -0.03 -1.86
H 1.65 -1.22 0.94
H 1.53 -2.13 -0.65
H -3.75 -1.18 -0.48
H -3.57 -0.37 0.91

16
transition state, 20.8 kcal/mol above the reactant
C 2.20 1.38 1.00
C 1.26 1.19 0.07
C 0.95 -0.11 -0.55
C 1.39 -1.42 0.05
C -0.05 -1.03 0.15
N -1.20 -1.23 0.50
O -2.57 0.49 -1.03
N -3.74 0.03 -0.80
H 2.36 2.36 1.43
H 2.83 0.58 1.36
H 0.66 2.02 -0.26
H 0.80 -0.10 -1.62
H 1.94 -1.39 0.98
H 1.62 -2.23 -0.62
H -3.90 -0.95 -1.03
H -4.22 0.37 0.03

16
product, +2.9 kcal/mol relative to the reactant
C 1.90 1.43 0.79
C 0.93 1.19 -0.09
C 0.64 -0.14 -0.68
C 1.03 -1.45 0.05
C -0.36 -1.01 -0.05
N -1.54 -1.27 0.28
O -2.02 0.83 -0.93
N -2.50 -0.17 -0.23
H 2.05 2.42 1.19
H 2.57 0.65 1.12
H 0.25 1.97 -0.41
H 0.65 -0.19 -1.76
H 1.50 -1.37 1.02
H 1.34 -2.29 -0.56
H -3.18 -0.74 -0.74
H -2.93 0.12 0.65

Changing bonds at start, saddle and product (Å; atoms numbered as listed): N6-O7 1.43, 2.68, 2.47; N6-N8 2.31, 3.12, 1.54